Lowest calculated barriers found (gas phase, electronic energies; reactants and products apart; closed-shell steps only)

Reactions of FCC1=CCC1(F)F
- C=CC(CF)=C(F)F: activation energy 44 ± 1 kcal/mol, ΔE = -2 ± 1 kcal/mol
- C=C1C=CC1(F)F.F: activation energy 80 ± 1 kcal/mol, ΔE = 14 ± 1 kcal/mol
- F.FCC1=CC=C1F: activation energy 82 ± 1 kcal/mol, ΔE = 59 ± 1 kcal/mol
- C#CCF.C=C(F)F: activation energy 89 ± 2 kcal/mol, ΔE = 40 ± 1 kcal/mol
- FC1=CCC(F)(F)C1: activation energy 98 ± 1 kcal/mol, ΔE = -27 ± 1 kcal/mol

Reactions of C=C(C)BCc1ccc(N)cc1
- C=C(C)BCC1=CCC(=N)C=C1: activation energy 81 ± 1 kcal/mol, ΔE = 26 ± 1 kcal/mol

Reactions of COC(=O)CBC(C)=O
- COC(=O)C[BH-](C)C#[O+]: activation energy 15 ± 1 kcal/mol, ΔE = -14 ± 1 kcal/mol
- CO/C(O)=C/BC(C)=O: activation energy 54 ± 1 kcal/mol, ΔE = 14 ± 1 kcal/mol

Reactions of O=NC(COC(F)(F)F)c1ccc(C(F)(F)F)cc1
- O=N/C(COC(F)(F)F)=C1\C=CC(C(F)(F)F)=CC1: activation energy 90 ± 2 kcal/mol, ΔE = 23 ± 2 kcal/mol
- O/N=C(/COC(F)(F)F)c1ccc(C(F)(F)F)cc1: activation energy 91 ± 1 kcal/mol, ΔE = -17 ± 1 kcal/mol

Reactions of N=C=C(N)O.N[C@@H]1S[C@H]1P
- N=C=C(O)N[C@@H](P)[C@H](N)S: activation energy 41 ± 1 kcal/mol, ΔE = -13 ± 1 kcal/mol

Reactions of BCN(C)C
- CN1CBC1.[H][H]: activation energy 45 ± 1 kcal/mol, ΔE = 31 ± 1 kcal/mol